Isomers by computed energy, kcal/mol (gas phase, electronic energies; best shapes found; machine-learned potential, ±0.6 kcal/mol)

isomer,energy
C=C1[CH-][S+]=C(CF)C1,0.0
C#CCCC(=S)CF,1.6
C=C=CSC(=C)CF,4.8

---

isomer,energy
CON(CCC=O)C(C)O,0.0
CON([C@@H](C)O)[C@H]1CCO1,12.2
CON([C]CCO)C(C)O,37.8

---

isomer,energy
C[C@@H]1CC[C@@](C)(O)[C@]1(C)Cl,0.0
CC[C@@H](C)[C@@](C)(Cl)C(C)=O,6.5
C[C@@H]1CCO[C@@H](C)[C@]1(C)Cl,7.9
C=C(O)[C@](C)(Cl)[C@H](C)CC,20.4

---

isomer,energy
C=C/C(CO)=N\O,0.0
C/C=C(/C=O)NO,0.7
C/C=C(\C=O)NO,3.4
C=C/C(=C\O)NO,12.9
ONC1=CCC1O,19.5

---

isomer,energy
O=C1CC=C(F)C1Cl,0.0
FC1(Cl)C=COC=C1,5.4
FC1=CC(Cl)OC=C1,8.4
FC1=C(Cl)COC=C1,15.2
O=C/C=C\C(F)=C\Cl,18.1
FC1=C[C@@H]2O[C@@H]2[C@@H]1Cl,26.9

---

isomer,energy
CC(=O)C(=S)CN,0.0
C=C(SN)C(C)=O,3.9
CC1(N)OCC1=S,15.1
CC1=C(SN)CO1,30.1